Calculated reactions (gas phase, no zero-point energy; reactants and products apart; closed-shell steps only; machine-learned potential)

reactant: CC[C@@H]([NH2:1])[C@H:2](SC)C(C)C
product: CCC([NH3+:1])[C-:2](SC)C(C)C
bonds: broken C2-H3; formed N1-H3
barrier: 2.82 ± 0.03 eV
reaction energy: +2.52 ± 0.03 eV

reactant: CC[C@@H:1]([NH2:2])[C@H:3](SC)C(C)C
product: CC/[CH:1]=[C:3](/SC)C(C)C.[NH3:2]
bonds: broken C1-N2, C3-H4; formed N2-H4
barrier: 2.99 ± 0.03 eV
reaction energy: +0.61 ± 0.03 eV

---

reactant: CC[C:1]1([CH2:2][F:3])CCN[NH:4]1
product: CC[C:1]1([F:3])CCN[NH:4][CH2:2]1
bonds: broken C1-N4, C2-F3; formed C1-F3, C2-N4
barrier: 2.59 ± 0.03 eV
reaction energy: -0.19 ± 0.03 eV

reactant: CC[C:1]1([CH2:2]F)CCN[NH:3]1
product: CC/[C:1](CCN[NH2:3])=[CH:2]/F
bonds: broken C1-N3, C2-H4; formed N3-H4
barrier: 3.21 ± 0.03 eV
reaction energy: +0.71 ± 0.03 eV

reactant: CCC1(CF)C[CH2:1]N[NH:2]1
product: CCC1(CF)C[CH-:1]N[NH2+:2]1
bonds: broken C1-H3; formed N2-H3
barrier: 3.61 ± 0.03 eV
reaction energy: +3.32 ± 0.03 eV

reactant: CCC1(CF)N[NH:3][CH2:2][CH2:1]1
product: CCC(CF)(N[N:3]=[CH2:2])[CH3:1]
bonds: broken C1-C2, N3-H4; formed C1-H4
barrier: 3.97 ± 0.09 eV
reaction energy: +0.33 ± 0.03 eV

reactant: CC[C:1]1(CF)[CH2:2]CN[NH:3]1
product: CC/[C:1](CF)=[N:3]/NC[CH3:2]
bonds: broken C1-C2, N3-H4; formed C2-H4
barrier: 4.80 ± 0.03 eV
reaction energy: +0.32 ± 0.03 eV

reactant: CC[C:1]1(CF)[CH2:2]CN[NH:3]1
product: CC/[C:1](CF)=[N:3]\NC[CH3:2]
bonds: broken C1-C2, N3-H4; formed C2-H4
barrier: 4.86 ± 0.03 eV
reaction energy: +0.27 ± 0.03 eV

---

reactant: CC1(Cl)[CH2:3]N=[N:4]1.F/[N:1]=[C:2](\Cl)SCl
product: C[C@]1(Cl)[CH:3]=N[N:4]1[C@@:2](Cl)(SCl)[NH:1]F
bonds: broken C3-H5; formed N1-H5, C2-N4
barrier: 2.18 ± 0.04 eV
reaction energy: -0.44 ± 0.04 eV